[R]CC(Cl)CF (loss of hydrogen chloride): calculated barriers for 5 substituents R (gas phase, electronic energies; products apart; closed-shell steps only; lowest routes found)

R = 4-chlorophenyl: FCC(Cl)Cc1ccc(Cl)cc1 → Cl.FC/C=C/c1ccc(Cl)cc1

| R | barrier (kcal/mol) | reaction energy (kcal/mol) |
|---|---|---|
| tert-butyl | 57.3 ± 0.6 | +17.7 ± 0.6 |
| formyl | 59.6 ± 0.5 | +17.1 ± 0.5 |
| H | 61.1 ± 0.3 | +22.0 ± 0.3 |
| 4-chlorophenyl | 62.2 ± 0.8 | +17.8 ± 0.8 |
| bromo | 65.0 ± 0.4 | +20.6 ± 0.4 |